Calculated reactions and barriers (gas phase, electronic energies; relative to the pair in contact; products in contact; machine-learned potential, ±0.3 kcal/mol)

reactant: O=[C:2]=[O:1].[BH4-:3]
product: O=[CH:2][O:1][BH3-:3]
bonds: broken B3–H4; formed O1–B3, C2–H4
reaction energy: -24.5 kcal/mol
barrier: 18.2 kcal/mol

reactant: O=[C:1]=[O:2].[BH4-:3]
product: O=[C:1]1[O:2][BH2-:3]1.[H:4][H:5]
bonds: broken B3–H4, B3–H5; formed C1–B3, O2–B3, H4–H5
reaction energy: 7.7 kcal/mol
barrier: 31.5 kcal/mol